Isomers, calculated energies in kcal/mol (electronic energies, gas phase; best shapes found; ±0.6 kcal/mol)

C/C=C/C(=S)/C=C(/C)N  0
C=C(N)/C=C(S)\C=C\C  17
C/C(N)=C1\C(S)=CC1C  25
CC/C=C1\S\C1=C(\C)N  30
C/C=C/C(S)=C=C(C)N  31
CCC1C(S)=C1C(C)=N  43
C=C(N)C1=C(S)C1CC  46

---

C#CC(=O)[C@H](CC)[C@@H](C)S  0
C=C=C(O)[C@]1(CC)S[C@@H]1C  1
C=C(C(O)=C=CC)C(C)S  4
C#C/C(O)=C(\CC)C(C)S  5

---

C[C@H]1NCC[C@@H]1C=N  0
C=CN1CCCC1N  2
C/C=N\CCCC=N  13
C/C=N\CC/C=C/N  14

---

CC(=O)[C@]1(C)C[C@H]1N  0
C=C(CN)C(=C)OC  19
CO/C(C)=C1\CC1N  35

---

CC1=CCN(C=O)C1=O  0
C/C=C(/C)C(=O)N=C=O  14
CC1=CCC(N=C=O)O1  19
C=CC1(C)OC=NC1=O  25
C=CC(=C)C(=O)NC=O  29
[C-]#[N+]C(=O)C(C)(O)C=C  54
C=CC1(C)O/C1=N/C=O  61

---

CCN1C/C(=N\C)CC1N  0
CCN1CC(NC)=CC1N  3
CCN(C=N)C/C(C)=N\C  5

---

C=C/C(N)=C/C#N  0
N#CC1CCC1=N  11
C=CC(=N)C=C=N  29

---

CB(C)N(C=O)CCC#N  0
CBN(CCC#N)C(C)=O  6
CBN1CCC(C)=NC1=O  8
C[BH-](C)N(C#[O+])CCC#N  44

---

COC(C)(/C=N\C#N)N=C=O  0
CN=C=N/C=C(/N=C=O)OC  11
CO[C@]1(N=C=O)C[C@@H]1N=C=N  15

---

O=C(F)C1=C(Cl)C1  0
FC1=C=C(Cl)CO1  20
O/C(F)=C1C=C\1Cl  35